Calculated relative energies of isomers, kcal/mol (gas phase, electronic energies; best shapes found)

CC(C)(CC(O)O)C(=O)O < CO[C@]1(O)O[C@@H](O)C[C@@H]1C < CO/C(O)=C(/C)CC(O)O
0.0, 18.4 ± 0.4, 38.1 ± 0.4

BCCOC < BC(C)OC < [BH3-]C/C=[O+]\C
0.0, 2.9 ± 0.3, 16.9 ± 0.3

CN[SiH]1CCCO1 < CN[SiH2]CCC=O < C=N[SiH2]CCCO < CN1OCCC[SiH2]1 < C=CC[SiH2]N(C)O < CN1[OH+]CCC[SiH-]1
0.0, 38.2 ± 0.5, 49.0 ± 0.5, 74.2 ± 0.5, 85.4 ± 0.5, 150.3 ± 0.5

OB(O)c1ncccc1CCl < C=C1C=CC(Cl)N=C1B(O)O < OB(O)C1=NC=C[C@H]2[C@H](Cl)[C@@H]12
0.0, 27.2 ± 0.8, 35.8 ± 0.8

COC1([N+](=O)[O-])C=CC=NC1=O < COOc1ncccc1ON=O < COOc1ncccc1[N+](=O)[O-] < COOC1=NC=CC2O[N+]([O-])=C12
0.0, 35.1 ± 0.8, 37.7 ± 0.8, 85.8 ± 0.9

CC(=O)c1cccnc1P(C)(C)=O < C=C1OP(C)(C)(O)c2ncccc21 < C=P1(C)OC(C)(O)c2cccnc21
0.0, 17.0 ± 0.9, 35.3 ± 0.9

CC(=O)c1ncccc1CF < FCc1cccnc1C1CO1 < OC/C=c1\nccc\c1=C\F < FCC1=CC2C=NC1=CCO2 < FCC1=CC2C=NC1=COC2
0.0, 31.9 ± 0.8, 42.2 ± 0.8, 89.3 ± 0.8, 89.6 ± 0.8

CSCC(C)(C)C(=O)S < CCC(C)(SC)C(=O)S < CCC(C)(SC)C(O)=S < CCC(C)([SH+]C)C(=O)[S-]
0.0, 0.1 ± 0.6, 3.3 ± 0.6, 33.1 ± 0.6

CC(N)C1=CCCN1CS < C=CN(CS)C(=C)C(C)N < C=C(C(C)N)/[N+](=C/C)C[S-] < C=C/[N+](C[S-])=C(\C)C(C)N < C=C[NH+](C[S-])C(=C)C(C)N
0.0, 16.8 ± 0.7, 33.1 ± 0.7, 33.5 ± 0.7, 48.2 ± 0.7

COP(=O)(OC)Oc1ncccc1ON=O < COP(=O)(OC)Oc1ncccc1[N+](=O)[O-] < COP(=O)(OC)O/[N+]([O-])=C1/C=CC=NC1=O
0.0, 2.1 ± 1.1, 27.4 ± 1.1